Calculated reaction path (gas phase, electronic energies; from a machine-learned potential, ±2 kJ/mol)

CC1COBCN1O → C=NC(C)COBO

Start (Å)
C 1.1 -0.5 -1.7
C 0.7 -0.0 -0.3
C 0.0 1.3 -0.4
O -0.5 1.8 0.8
B -0.8 1.0 1.8
C -0.5 -0.5 1.7
N -0.2 -1.0 0.3
O -1.4 -1.0 -0.4
H 1.8 0.2 -2.1
H 1.6 -1.5 -1.6
H 0.3 -0.6 -2.3
H 1.5 0.1 0.4
H 0.7 2.1 -0.8
H -0.8 1.3 -1.1
H -1.2 1.5 2.8
H 0.3 -0.8 2.3
H -1.3 -1.1 2.1
H -1.6 -1.9 -0.6

Saddle point (Å), 124 kJ/mol above the start
C 1.0 -0.9 -1.6
C 0.8 -0.3 -0.3
C 0.3 1.2 -0.4
O -0.4 1.7 0.6
B -1.2 0.7 1.3
C -0.2 -0.5 1.9
N -0.1 -1.0 0.6
O -1.8 -0.3 0.2
H 1.6 -0.3 -2.2
H 1.4 -1.9 -1.5
H -0.0 -1.0 -2.1
H 1.7 -0.3 0.3
H 1.2 1.9 -0.5
H -0.2 1.3 -1.4
H -2.1 1.2 2.0
H 0.7 -0.0 2.2
H -0.7 -1.2 2.6
H -1.9 0.1 -0.7

Product (Å), -242 kJ/mol from the start
C 1.5 -0.7 -1.3
C 0.8 -0.1 -0.2
C -0.1 1.1 -0.6
O -0.7 1.8 0.4
B -1.9 1.5 0.9
C 0.2 -1.5 1.6
N -0.1 -1.1 0.4
O -2.6 0.3 0.5
H 2.2 0.1 -1.8
H 2.1 -1.5 -1.0
H 0.8 -1.1 -2.1
H 1.5 0.3 0.6
H 0.6 1.8 -1.1
H -0.8 0.7 -1.4
H -2.5 2.2 1.6
H 1.1 -1.1 2.1
H -0.4 -2.2 2.1
H -2.0 -0.4 0.2

Bond lengths, start to saddle to product (Å; atoms in order): B5-C6 1.58, 1.68, 3.73; N7-O8 1.45, 1.83, 2.85; B5-O8 3.03, 1.61, 1.35